Computed reactions, easiest found (gas phase, no zero-point energy; products apart, ions in contact; closed-shell steps only)

From CS(=O)CCC(Cl)Br
  C=CC(Cl)Br.CSO   barrier 154 ± 2 kJ/mol; reaction energy 90 ± 2 kJ/mol
  C[S+](O)[CH-]CC(Cl)Br   barrier 207 ± 2 kJ/mol; reaction energy 108 ± 2 kJ/mol
  [CH2-][S+](O)CCC(Cl)Br   barrier 210 ± 2 kJ/mol; reaction energy 119 ± 2 kJ/mol
  Br.CS(=O)C/C=C\Cl   barrier 232 ± 2 kJ/mol; reaction energy 72 ± 2 kJ/mol
  CS(=O)C/C=C/Br.Cl   barrier 252 ± 2 kJ/mol; reaction energy 76 ± 2 kJ/mol
  C[S+]1CCC(Cl)O1.[Br-]   barrier 269 ± 2 kJ/mol; reaction energy 81 ± 3 kJ/mol
  C=C(Cl)Br.[CH2-][S+](C)O   barrier 353 ± 2 kJ/mol; reaction energy 229 ± 2 kJ/mol

* * *

From C#CCCC(Br)CC#N
  C=C(Br)CC#N.C=C=C   barrier 260 ± 3 kJ/mol; reaction energy 113 ± 3 kJ/mol
  C#CC/C=C/Br.C=C=N   barrier 324 ± 3 kJ/mol; reaction energy 223 ± 3 kJ/mol
  N=C1C=C=CCC(Br)C1   barrier 365 ± 3 kJ/mol; reaction energy 42 ± 3 kJ/mol
  C#CCCC(Br)C=C=N   barrier 381 ± 3 kJ/mol; reaction energy 107 ± 3 kJ/mol
  C#CC[C@H]1N[C]C[C@@H]1Br   barrier 385 ± 3 kJ/mol; reaction energy 164 ± 3 kJ/mol

* * *

From FC(F)CCC(Br)c1ccc(C(F)(F)F)cc1
  F.F/C=C/CC(Br)c1ccc(C(F)(F)F)cc1   barrier 290 ± 5 kJ/mol; reaction energy 92 ± 5 kJ/mol

* * *

From NC(=O)C(Br)CC[SiH3]
  N[C@H]1O[SiH2]CC[C@H]1Br   barrier 172 ± 2 kJ/mol; reaction energy -94 ± 2 kJ/mol
  N[C@H]1O[SiH2]CC[C@@H]1Br   barrier 174 ± 2 kJ/mol; reaction energy -89 ± 2 kJ/mol
  N=C(O)C(Br)CC[SiH3]   barrier 195 ± 2 kJ/mol; reaction energy 51 ± 2 kJ/mol
  N[SiH2]CCC(Br)C=O   barrier 208 ± 2 kJ/mol; reaction energy -19 ± 2 kJ/mol
  N[C@]1(O[SiH3])CC[C@@H]1Br   barrier 220 ± 2 kJ/mol; reaction energy 14 ± 2 kJ/mol
  Br.NC(=O)/C=C\C[SiH3]   barrier 224 ± 3 kJ/mol; reaction energy 73 ± 3 kJ/mol
  Br.NC(=O)/C=C/C[SiH3]   barrier 226 ± 3 kJ/mol; reaction energy 73 ± 2 kJ/mol
  N=C=O.[SiH3]CCCBr   barrier 362 ± 2 kJ/mol; reaction energy 68 ± 2 kJ/mol

* * *

From SC(Br)CCC1CC1
  Br.S=CCCC1CC1   barrier 158 ± 2 kJ/mol; reaction energy 79 ± 2 kJ/mol
  Br.S/C=C/CC1CC1   barrier 186 ± 2 kJ/mol; reaction energy 82 ± 2 kJ/mol
  Br/C=C/CC1CC1.S   barrier 307 ± 9 kJ/mol; reaction energy 91 ± 2 kJ/mol
  Br/C=C\CC1CC1.S   barrier 311 ± 9 kJ/mol; reaction energy 89 ± 2 kJ/mol
  CCC1CC1.S=CBr   barrier 358 ± 2 kJ/mol; reaction energy 99 ± 2 kJ/mol

* * *

From CCC(Br)C#N
  Br.C/C=C\C#N   barrier 245 ± 9 kJ/mol; reaction energy 58 ± 2 kJ/mol
  CCC1N=C1Br   barrier 294 ± 9 kJ/mol; reaction energy 164 ± 2 kJ/mol
  C=C.N=C=CBr   barrier 305 ± 2 kJ/mol; reaction energy 231 ± 2 kJ/mol
  CC(C#N)CBr   barrier 330 ± 2 kJ/mol; reaction energy -12 ± 2 kJ/mol
  BrC1[C]NCC1   barrier 374 ± 2 kJ/mol; reaction energy 148 ± 2 kJ/mol
  C=C.N#CCBr   barrier 428 ± 2 kJ/mol; reaction energy 122 ± 2 kJ/mol
  N=C1CCC1Br   barrier 434 ± 2 kJ/mol; reaction energy 75 ± 2 kJ/mol

* * *

From C[Si](C)(C)CCCBr
  Br.C=CC[Si](C)(C)C   barrier 243 ± 3 kJ/mol; reaction energy 84 ± 3 kJ/mol
  C1CC1.C[Si](C)(C)Br   barrier 335 ± 9 kJ/mol; reaction energy 1 ± 2 kJ/mol
  C.C[Si](C)=CCCBr   barrier 383 ± 2 kJ/mol; reaction energy 207 ± 2 kJ/mol
  C.C=[Si](C)CCCBr   barrier 392 ± 2 kJ/mol; reaction energy 216 ± 2 kJ/mol

* * *

From COCCCC(N)Br
  COCCCC=[NH2+].[Br-]   barrier 111 ± 2 kJ/mol; reaction energy 49 ± 2 kJ/mol
  Br.COCC/C=C/N   barrier 315 ± 2 kJ/mol; reaction energy 95 ± 2 kJ/mol
  C[C@H](CCO)[C@@H](N)Br   barrier 458 ± 9 kJ/mol; reaction energy -39 ± 2 kJ/mol
  CCCOC.N=CBr   barrier 465 ± 3 kJ/mol; reaction energy 97 ± 2 kJ/mol

* * *

From CC(=O)CCCC(Br)OC(C)=O
  Br.CC(=O)CC/C=C\OC(C)=O   barrier 180 ± 4 kJ/mol; reaction energy 85 ± 4 kJ/mol
  CC(=O)CC/C=C\Br.CC(=O)O   barrier 237 ± 4 kJ/mol; reaction energy 68 ± 4 kJ/mol
  CC(=O)CC/C=C/Br.CC(=O)O   barrier 239 ± 4 kJ/mol; reaction energy 69 ± 4 kJ/mol
  C=C=O.CC(=O)CCCC(O)Br   barrier 315 ± 4 kJ/mol; reaction energy 157 ± 4 kJ/mol
  CC(=O)O[C@]1(Br)CCC[C@@]1(C)O   barrier 335 ± 4 kJ/mol; reaction energy -16 ± 4 kJ/mol
  C.CC(=O)OC(Br)CCC=C=O   barrier 379 ± 4 kJ/mol; reaction energy 111 ± 4 kJ/mol
  CC(=O)CCCC(C)=O.O=CBr   barrier 383 ± 4 kJ/mol; reaction energy 87 ± 4 kJ/mol

* * *

From O=NO[C@H]1C[C@@H](O)CO1
  N=O.O=C1CC(O)CO1   barrier 161 ± 3 kJ/mol; reaction energy -9 ± 3 kJ/mol
  O=NO[C@H]1CO[C@@H](O)C1   barrier 169 ± 3 kJ/mol; reaction energy 1 ± 3 kJ/mol
  O=NO.OC1C=COC1   barrier 194 ± 3 kJ/mol; reaction energy 86 ± 3 kJ/mol
  O.O=NOC1C=CCO1   barrier 303 ± 3 kJ/mol; reaction energy 61 ± 3 kJ/mol
  O.O=NOC1CC=CO1   barrier 315 ± 3 kJ/mol; reaction energy 51 ± 3 kJ/mol
  CC(OCC=O)ON=O   barrier 375 ± 3 kJ/mol; reaction energy 43 ± 3 kJ/mol

* * *

From [N-]=[N+]=NC(=O)[C@H]1C[C@@H](C=O)CO1
  O=C[C@H]1CO[C@@H](c2nnno2)C1   barrier 79 ± 4 kJ/mol; reaction energy 60 ± 4 kJ/mol
  N#N.O=C=N[C@H]1C[C@@H](C=O)CO1   barrier 119 ± 4 kJ/mol; reaction energy -242 ± 4 kJ/mol

* * *

From CS(=O)(=O)[C@H]1CO[C@@H](C(=O)N=[N+]=[N-])C1
  CS(=O)(=O)[C@H]1CO[C@@H](c2nnno2)C1   barrier 80 ± 4 kJ/mol; reaction energy 63 ± 4 kJ/mol
  CS(=O)(=O)[C@H]1CO[C@@H](N=C=O)C1.N#N   barrier 126 ± 4 kJ/mol; reaction energy -239 ± 4 kJ/mol